Easiest reactions found, calculated (gas phase, no zero-point energy; reactants and products apart; closed-shell steps only)

{
  "reactant": "CP(C)C(=O)CC(=O)Cl",
  "reactions_kcal_mol": [
    {
      "product": "CP(C)C(=O)C=C=O.Cl",
      "barrier": 42.5,
      "reaction_energy": 20.4,
      "error": 0.6,
      "type": "loss of hydrogen chloride"
    },
    {
      "product": "C=C=O.CP(C)C(=O)Cl",
      "barrier": 43.4,
      "reaction_energy": 23.0,
      "error": 0.6,
      "type": "loss of ketene"
    },
    {
      "product": "CP(C)/C(O)=C/C(=O)Cl",
      "barrier": 54.9,
      "reaction_energy": -3.1,
      "error": 0.7,
      "type": "[1,3] hydrogen shift"
    },
    {
      "product": "CP(C)C(=O)/C=C(\\O)Cl",
      "barrier": 67.8,
      "reaction_energy": 3.8,
      "error": 0.6,
      "type": "[1,3] hydrogen shift"
    },
    {
      "product": "CP1CC(O)(Cl)CC1=O",
      "barrier": 81.4,
      "reaction_energy": -3.6,
      "error": 0.6
    }
  ]
}

* * *

{
  "reactant": "COc1ccc(C(=O)CC(=O)CCl)cc1",
  "reactions_kcal_mol": [
    {
      "product": "COC1=CCC2(C=C1)O/C(=C\\Cl)CC2=O",
      "barrier": 72.6,
      "reaction_energy": 37.1,
      "error": 1.1
    }
  ]
}

* * *

{
  "reactant": "CC1=C(CO)C(C)O1",
  "reactions_kcal_mol": [
    {
      "product": "C/C=C(\\CO)C(C)=O",
      "barrier": 25.8,
      "reaction_energy": -24.9,
      "error": 0.3,
      "type": "ring opening"
    },
    {
      "product": "C=C1OC(C)C1=C.O",
      "barrier": 62.7,
      "reaction_energy": 9.3,
      "error": 0.3,
      "type": "loss of water"
    }
  ]
}

* * *

{
  "reactant": "O=CCC(=O)C1CO1",
  "reactions_kcal_mol": [
    {
      "product": "O=C1C[C@@H]2OC[C@H]1O2",
      "barrier": 53.6,
      "reaction_energy": -21.0,
      "error": 0.4
    },
    {
      "product": "O=CCC(=O)CC=O",
      "barrier": 55.4,
      "reaction_energy": -22.9,
      "error": 2.0
    },
    {
      "product": "O=C(/C=C/O)C1CO1",
      "barrier": 59.9,
      "reaction_energy": 1.7,
      "error": 0.3,
      "type": "[1,3] hydrogen shift"
    },
    {
      "product": "O=C/C=C(\\O)C1CO1",
      "barrier": 60.9,
      "reaction_energy": -4.9,
      "error": 0.3,
      "type": "[1,3] hydrogen shift"
    },
    {
      "product": "O=CC/C(O)=C1/CO1",
      "barrier": 72.6,
      "reaction_energy": 19.4,
      "error": 0.3,
      "type": "[1,3] hydrogen shift"
    },
    {
      "product": "OC1C/C(=C2/CO2)O1",
      "barrier": 74.6,
      "reaction_energy": 34.4,
      "error": 0.3
    }
  ]
}

* * *

{
  "reactant": "C=CC(=N)CCl.CCC#CPS",
  "reactions_kcal_mol": [
    {
      "product": "CCC(=C=PS)C(C)C(=N)CCl",
      "barrier": 19.5,
      "reaction_energy": -33.0,
      "error": 2.2,
      "type": "addition"
    },
    {
      "product": "CCC#CP(S)CCC(=N)CCl",
      "barrier": 26.7,
      "reaction_energy": -28.9,
      "error": 0.8,
      "type": "addition"
    },
    {
      "product": "C=CC(N)(CCl)C(=C=CC)PS",
      "barrier": 31.6,
      "reaction_energy": -16.3,
      "error": 0.9,
      "type": "addition"
    }
  ]
}

* * *

{
  "reactant": "CO/C([O-])=C\\C=C\\CO",
  "reactions_kcal_mol": [
    {
      "product": "COC(=O)/C=C/CC[O-]",
      "barrier": 39.5,
      "reaction_energy": 16.0,
      "error": 0.5,
      "type": "[1,3] hydrogen shift"
    }
  ]
}